Calculated reaction energies (gas phase, no zero-point energy; reactants and products apart; ±0.03 eV)

From CC[C@H](C)P1C[C@]1(F)Cl
→ C=C(F)P(Cl)C(C)CC: ΔE -0.93 eV
→ C=C(Cl)P(F)C(C)CC: ΔE -1.22 eV
→ CCC(C)/P=C(\Cl)CF: ΔE -0.01 eV
→ CCC(C)P1=CC=1Cl.F: ΔE +1.06 eV  (loss of hydrogen fluoride)
From CNC1=C(C)NC1(C)C
→ CNC(C(C)=N)=C(C)C: ΔE -0.57 eV  (ring opening)
→ CNC1C(C)=NC1(C)C: ΔE -0.29 eV
→ [CH2-]C1=C(NC)C(C)(C)[NH2+]1: ΔE +2.16 eV  ([1,3] hydrogen shift)
→ CN=C=C(C)NC(C)C: ΔE +0.17 eV
From C#COC(=C)C.CC(N)(F)CS
→ C=C(C)O[C]CSCC(C)(N)F: ΔE 0.00 eV  (addition)
→ C#COC(C)(C)NC(C)(F)CS: ΔE -0.84 eV  (addition)
→ C#CO[C@H](C)CSC[C@@](C)(N)F: ΔE -0.87 eV  (addition)
From C/C(S)=C(/N)Cl.C=NC1(N)C=C1
→ C=N[C@]1(N)C[C@@H]1[C@](N)(Cl)C(C)=S: ΔE -2.28 eV  (addition)
→ CC(S)(CNC1(N)C=C1)C(=N)Cl: ΔE -1.06 eV  (addition)
→ C=N[C@]1(N)C[C@H]1[C@](N)(Cl)C(=C)S: ΔE -1.95 eV  (addition)
→ C=N[C@]1(N)C[C@H]1[C@@](C)(S)C(=N)Cl: ΔE -2.13 eV  (addition)
→ C=C(S)C(N)(Cl)N(C)C1(N)C=C1: ΔE -0.59 eV  (addition)